Calculated relative energies of isomers, kcal/mol (electronic energies, gas phase; best shapes found)

| isomer | energy |
|---|---|
| CC(C#[N+][O-])C=O | 0.0 |
| C=C(C)C(=O)N=O | 3.2 ± 2.1 |
| CC1=CO/C1=N\O | 14.7 ± 0.5 |
| CC1=C(N=O)OC1 | 27.4 ± 0.5 |

---

| isomer | energy |
|---|---|
| [C-]#[N+]C(=C)N | 0.0 |
| C=[C-][N+]#CN | 29.8 ± 0.3 |
| NC12CC1=N2 | 41.1 ± 0.3 |